Easiest calculated reactions found for O/C=C/C1CO1, by partner (gas phase, no zero-point energy; relative to separate molecules; from a machine-learned potential)

barrier and reaction energy in kcal/mol
methylenetrimethylphosphorane → CP(C)(C)(C)O/C=C/C1CO1   -7.3 ± 0.8   -25.0 ± 0.8
trimethylphosphine → C[PH](C)(C)OC/C=C/C=O   19.6 ± 0.7   -13.2 ± 0.7
1,3-butadiene → O[C@@H]1CC=CC[C@H]1[C@@H]1CO1   25.3 ± 0.4   -43.1 ± 0.4
nitrone → C[N+]1([O-])COCC1/C=C/O   32.0 ± 2.1   -24.2 ± 0.8
silane → O/C=C/CCO[SiH3]   40.4 ± 0.5   -61.2 ± 0.5
ethanol → CCO[C@@H](O)C[C@H]1CO1   50.1 ± 0.4   -23.2 ± 0.4